Loss of ammonia, calculated (electronic energies, gas phase; products apart; closed-shell steps only; from a machine-learned potential, ±0.6 kcal/mol)

barrier, reaction energy in kcal/mol
CC(Cl)N(N)C(N)N → CC(Cl)N(N)C=N.N: 56.9, 11.1
NOC/C(O)=N\OCCl → N.O=C/C(O)=N\OCCl: 59.7, -27.0
C[C@H]1CCC[C@@H](N)O1 → CC1CCC=CO1.N: 84.0, 18.7
CCC(N)CCCO → C/C=C\CCCO.N: 75.6, 15.1
CC1(N)C=C(Cl)C1 → C=C1C=C(Cl)C1.N: 75.2, 17.6
CC(N)(N)OCOCO → C=C(N)OCOCO.N: 76.9, 22.7
CC(N)(N)OCOCO → CC(=N)OCOCO.N: 63.1, 10.0
CCC(N)N(C)N → C=NC(N)CC.N: 69.9, -7.5
CC[C@H](O)[C@@H](N)[C@H](C)N → CCC(O)/C=C(/C)N.N: 69.4, 12.0
CCO/C(CN)=C(\N)CF → C=C(OCC)/C(N)=C\F.N: 60.5, 15.3